Easiest reactions found, calculated (electronic energies, gas phase; products apart; machine-learned potential, ±0.8 kcal/mol)

reaction, barrier, reaction energy (kcal/mol)
CC/C(C=S)=N\C(=O)OCCl>>C/C=C(C=S)/N=C(\O)OCCl,42,15
CC/C(C=S)=N\C(=O)OCCl>>CCC(C=S)N=C=O.O=CCl,48,7